Computed reactions and their energies (gas phase, electronic energies; reactants and products apart; closed-shell steps only)

From C[Si@@H]1N[SiH2]O[C@@]1(N)O

| product | reaction energy (kJ/mol) | kind |
|---|---|---|
| C[SiH](N[SiH2]O)C(N)=O | -86 ± 2 |  |

From O=C(Cl)C1CP1.OC1=C(S)C1

| product | reaction energy (kJ/mol) | kind |
|---|---|---|
| O[C@@]1([C@](O)(Cl)[C@H]2CP2)CC1=S | -88 ± 3 | addition |
| O[C@@]1(O/C(Cl)=C2/CP2)C[C@H]1S | -47 ± 3 | addition |
| O[C@@]1(O[C@H](Cl)[C@@H]2CP2)CC1=S | -52 ± 3 | addition |
| C1CP1.O=C(Cl)OC1=C(S)C1 | 33 ± 3 |  |

From C/C=C(/OC)C(Cl)CC

| product | reaction energy (kJ/mol) | kind |
|---|---|---|
| C=C/C(=C/CC)OC.Cl | 80 ± 3 | loss of hydrogen chloride |

From C[C@@H]1CC(=N)[C@@H](C)C1(C)C

| product | reaction energy (kJ/mol) | kind |
|---|---|---|
| CC1=C(N)CC(C)C1(C)C | 0 ± 3 | [1,3] hydrogen shift |
| CC(C)C(C)(C)C(C)C#N | 5 ± 3 |  |

From O[C@@H]1S[C@]1(F)Cl

| product | reaction energy (kJ/mol) | kind |
|---|---|---|
| O=CC(F)(S)Cl | -18 ± 2 |  |

From C#CCSN=C

| product | reaction energy (kJ/mol) | kind |
|---|---|---|
| C=C=CCN=S | 52 ± 9 | [3,3] sigmatropic shift |

From BrC1NC2=C1CCO2

| product | reaction energy (kJ/mol) | kind |
|---|---|---|
| N=C1OCC/C1=C\Br | -190 ± 2 | ring opening |
| BrC12NC=C1CCO2 | -20 ± 2 | [1,3] shift of a group |
| O=C1NC(Br)C12CC2 | -156 ± 2 | [1,3] shift of a group |

From C=CC(O)N(C=C)CC

| product | reaction energy (kJ/mol) | kind |
|---|---|---|
| C/C=N/CC.C=CC=O | 18 ± 3 |  |
| CC/N=C/CC/C=C/O | -32 ± 3 | [3,3] sigmatropic shift |
| C=CC=O.C=CNCC | 37 ± 3 |  |
| C/C=N\CC.C=CC=O | 33 ± 3 |  |
| C/C=C/O.C=C=NCC | 89 ± 3 |  |
| CCN1CCCC=C1O | -102 ± 3 |  |